Calculated reactions, lowest barriers found (electronic energies, gas phase; relative to separate molecules; machine-learned potential, ±0.04 eV)

**CC(=O)C/C=C\CCl.CC(=O)O**
1. CC(=O)CC(CCCl)OC(C)=O; energy change -0.80 eV, barrier 2.24 eV
2. CC(=O)C/C(=C\CCl)C(C)(O)O; energy change -0.09 eV, barrier 3.32 eV